Isomers by computed energy, kJ/mol (gas phase, no zero-point energy; best shapes found; ±2 kJ/mol)

isomer,energy
CC#CO/C(=C/C(C)=O)SN,0
CC#C[C@@H]1C(=O)SNO[C@H]1C,20
CC#COC1=CC(C)ONS1,165
CC#CO[C-](/C=C\OC)[S+]=N,184

---

isomer,energy
CC1(C)SC1(C)F,0
C=C(F)C(C)(C)S,25
C[C@@]1(F)C[C@@]1(C)S,55
CC1(C)CC1(F)S,62
C[C@]1(F)C[C@@]1(C)S,64